Easiest reactions found, calculated (gas phase, electronic energies; reactants and products apart; closed-shell steps only; from a machine-learned potential)

reaction, reaction energy, barrier (kJ/mol)
C=C(O)OC(C)(P)CF>>CC(=O)O.CC(=P)CF,-71 ± 3,112 ± 3
C=C(O)OC(C)(P)CF>>C=C(P)CF.CC(=O)O,-60 ± 3,139 ± 3
C=C(O)OC(C)(P)CF>>C/C(P)=C/F.CC(=O)O,-71 ± 3,156 ± 3
C=C(O)OC(C)(P)CF>>C=C=O.CC(O)(P)CF,38 ± 3,198 ± 3
C=C(O)OC(C)(P)CF>>CC(=O)OC(C)(P)CF,-114 ± 3,212 ± 3
C=C(O)OC(C)(P)CF>>C=C(O)O.CC(=P)CF,42 ± 3,226 ± 3
BO.CC(=O)NC1=CCC1>>CC(=O)NC1(BO)CCC1,-152 ± 3,67 ± 3
BO.CC(=O)NC1=CCC1>>CC(=O)N[C@@H]1CC[C@H]1BO,-167 ± 3,69 ± 3
BO.CC(=O)NC1=CCC1>>BOC1(NC(C)=O)CCC1,-75 ± 3,160 ± 3
CCO[C@@H]1[C@@H](CC)[C@@]1(F)S>>CCO[C@H]1C(=S)[C@@H]1CC.F,80 ± 3,218 ± 3
CCO[C@@H]1[C@@H](CC)[C@@]1(F)S>>CCOCC(CC)C(F)=S,-75 ± 3,228 ± 3
CCO[C@@H]1[C@@H](CC)[C@@]1(F)S>>CCCC(OCC)C(F)=S,-72 ± 3,240 ± 3
CCO[C@@H]1[C@@H](CC)[C@@]1(F)S>>CCO/C=C(\CC)C(F)S,-51 ± 3,288 ± 9
CCO[C@@H]1[C@@H](CC)[C@@]1(F)S>>C=C.CC[C@@H]1[C@@H](O)[C@]1(F)S,79 ± 3,300 ± 3
CCO[C@@H]1[C@@H](CC)[C@@]1(F)S>>CCC(CC)C(F)(S)C=O,-102 ± 3,309 ± 9
CC(=C(\N)Cl)/C(C)=C/S>>CC1=C(C)[C@@](N)(Cl)[C@H]1S,4 ± 3,145 ± 3
CC(=C(\N)Cl)/C(C)=C/S>>CC(=C=N)/C(C)=C/S.Cl,80 ± 3,169 ± 3
C#CCCCC=S>>C1=CCCCSC=1,-34 ± 2,146 ± 2
C#CCCCC=S>>C#CCC/C=C/S,2 ± 2,251 ± 2
C#CCCCC=S>>C=C1CCCC1=S,-155 ± 2,256 ± 9
FC(F)c1ccccn1>>F/C=C1\C=CC(F)C=N1,146 ± 3,421 ± 3
FC(F)c1ccccn1>>F/C=C1/C=CC(F)C=N1,155 ± 3,426 ± 3
C=CCc1ncccc1N>>C[C@@H]1C[C@@]12N=CC=CC2=N,116 ± 3,196 ± 3
C=CCc1ncccc1N>>NC1=C[C@@H]2C=N[C@]13C[C@H]3C2,244 ± 3,277 ± 3
C=CCc1ncccc1N>>Nc1cccnc1C1CC1,24 ± 3,297 ± 3
C=CCc1ncccc1N>>C/C=C/c1ncccc1N,-11 ± 3,338 ± 3
C=CCc1ncccc1N>>c1cnc2c(c1)NCCC2,-59 ± 3,356 ± 3
C=C=C(C)C(C)(F)C(=C)C>>C#CC.C=C/C(C)=C(\C)F,95 ± 3,282 ± 3